Calculated reactions, lowest barriers found (gas phase, no zero-point energy; reactants and products apart; closed-shell steps only; machine-learned potential)

Start: O=C=C1O[C@@]2(F)O[C@@H]1CS2
1. O=C=CCSC(=O)F.[C-]#[O+]; barrier 129 ± 3 kJ/mol   energy change -123 ± 3 kJ/mol  (loss of carbon monoxide)
2. O=C=C([O-])C1C[S+]=C(F)O1; barrier 209 ± 9 kJ/mol   energy change 165 ± 9 kJ/mol  (ring opening)
3. O=C[C@@]12O[C@@]3(F)O[C@@H]1[C@@H]2S3; barrier 293 ± 9 kJ/mol   energy change -13 ± 3 kJ/mol
4. OC#COC1(F)OC=CS1; barrier 327 ± 3 kJ/mol   energy change 159 ± 3 kJ/mol
5. O=C1C2=C1OC(O)(F)SC2; barrier 333 ± 3 kJ/mol   energy change 54 ± 3 kJ/mol

Start: C/C(O)=N/C=O.C=C(C=S)SC
1. CSC1=CSC(/N=C(/C)O)OC1; barrier 95 ± 4 kJ/mol   energy change -42 ± 4 kJ/mol  ([4+2] cycloaddition)
2. CS[C@@]1(C=S)C[C@@](C)(O)N=CO1; barrier 101 ± 4 kJ/mol   energy change -33 ± 4 kJ/mol  ([4+2] cycloaddition)

Start: CC(=N)OC(C)(C)O
1. CC(C)=O.CC(N)=O; barrier 60 ± 2 kJ/mol   energy change -1 ± 2 kJ/mol  (loss of acetone)
2. C=C(C)O.CC(N)=O; barrier 190 ± 2 kJ/mol   energy change 45 ± 2 kJ/mol
3. CC(=N)O.CC(C)=O; barrier 275 ± 2 kJ/mol   energy change 43 ± 2 kJ/mol  (loss of acetone)
4. C=C(C)OC(C)=N.O; barrier 329 ± 2 kJ/mol   energy change 107 ± 2 kJ/mol  (loss of water)

Start: NC#CC1CC1
1. C=CCC#CN; barrier 271 ± 9 kJ/mol   energy change -17 ± 2 kJ/mol
2. N=C=CC1CC1; barrier 309 ± 2 kJ/mol   energy change -45 ± 2 kJ/mol
3. CCC=C=C=N; barrier 323 ± 2 kJ/mol   energy change -25 ± 2 kJ/mol
4. C=CC=C=CN; barrier 341 ± 2 kJ/mol   energy change -44 ± 2 kJ/mol